Substituent effects on [R]CC(O)CO (loss of formaldehyde), computed (electronic energies, gas phase; closed-shell steps only; lowest routes found)

R = methoxy: COCC(O)CO → C=O.COCCO

barrier, kcal/mol
COCCC(O)CO → C=O.COCCCO: 98.3 ± 0.3
N#CCC(O)CO → C=O.N#CCCO: 108.9 ± 0.5
OCC(O)CC1CC1 → C=O.OCCC1CC1: 97.0 ± 0.3
CSCC(O)CO → C=O.CSCCO: 100.1 ± 0.5
CC(O)CO → C=O.CCO: 98.9 ± 0.2
OCCCC(O)CO → C=O.OCCCCO: 109.1 ± 0.3
NCC(O)CO → C=O.NCCO: 101.2 ± 0.4
OCC(O)CBr → C=O.OCCBr: 104.0 ± 0.4
COc1ccc(CC(O)CO)cc1 → C=O.COc1ccc(CCO)cc1: 107.8 ± 0.5
O=CCC(O)CO → C=O.O=CCCO: 92.8 ± 0.3
OCC(O)CF → C=O.OCCF: 104.2 ± 0.4
N#Cc1ccc(CC(O)CO)cc1 → C=O.N#Cc1ccc(CCO)cc1: 106.7 ± 0.9
OCC(O)COC(F)(F)F → C=O.OCCOC(F)(F)F: 100.5 ± 0.7
Nc1ccc(CC(O)CO)cc1 → C=O.Nc1ccc(CCO)cc1: 101.9 ± 0.8
CCCC(O)CO → C=O.CCCCO: 98.5 ± 0.3
OC[C@H](O)C[C@@H]1CO1 → C=O.OCCC1CO1: 110.5 ± 0.3
OCC(O)CS → C=O.OCCS: 105.0 ± 0.4
NCCC(O)CO → C=O.NCCCO: 100.0 ± 0.5
OCC(O)COc1ccccc1 → C=O.OCCOc1ccccc1: 104.0 ± 0.5
COCC(O)CO → C=O.COCCO: 112.1 ± 0.3
OCC(O)Cc1ccc(C(F)(F)F)cc1 → C=O.OCCc1ccc(C(F)(F)F)cc1: 107.1 ± 1.1
C#CCC(O)CO → C#CCCO.C=O: 108.0 ± 0.3
O=C(O)CCC(O)CO → C=O.O=C(O)CCCO: 100.0 ± 0.4
CC(=O)CC(O)CO → C=O.CC(=O)CCO: 105.1 ± 0.3
OCC(O)CC(F)(F)F → C=O.OCCC(F)(F)F: 99.9 ± 0.6
C=CCC(O)CO → C=CCCO.C=O: 108.0 ± 0.3
OCC(O)CC(F)F → C=O.OCCC(F)F: 108.9 ± 0.6
OCC(O)Cc1ccccc1 → C=O.OCCc1ccccc1: 107.9 ± 0.4
OCC(O)Cc1ccncc1 → C=O.OCCc1ccncc1: 107.0 ± 0.8